Lowest calculated barriers found (gas phase, no zero-point energy; reactants and products apart; closed-shell steps only)

reaction, barrier, reaction energy (kcal/mol)
CC1BS1.NN1CC(Cl)C1>>CC(B[S-])[Cl+]C1CN(N)C1  37.0 ± 2.1  33.3 ± 0.7
CC(C)CC(C)C(=O)N(C)C>>C/C(CC(C)C)=C(/[O-])[NH+](C)C  73.5 ± 0.8  39.9 ± 0.8
CCC1=NCOC=N1>>C=N/C(CC)=N\C=O  21.1 ± 0.6  8.7 ± 0.6
CCC1=NCOC=N1>>CC[C@@]12N=CO[C@@H]1N2  64.6 ± 0.6  16.1 ± 0.6
CCC1=NCOC=N1>>C=N/C(=C/C)NC=O  72.3 ± 0.6  7.2 ± 0.6
CCC1=NCOC=N1>>[C-]#[N+]/C(CC)=N\CO  74.7 ± 0.6  24.4 ± 0.6
CCC1=NCOC=N1>>CCC1=N[C@@H]2O[C@@H]2N1  79.1 ± 0.6  11.6 ± 0.6
C=CBOC.O=C1N=CC1=S>>CO/B=C/CC1NC(=O)C1=S  33.8 ± 0.8  -13.1 ± 0.8
C=CBOC.O=C1N=CC1=S>>C=CB(OC)OC1=NCC1=S  46.5 ± 0.8  -52.4 ± 0.8
C=CBOC.O=C1N=CC1=S>>COB/C=C/C1N=C(O)C1=S  70.6 ± 0.8  -24.0 ± 0.8
C=CBOC.O=C1N=CC1=S>>C=C(BOC)C1N=C(O)C1=S  73.9 ± 0.9  -24.4 ± 0.8
CCO[C@@](N)(SC)[C@@H](C)[SiH3]>>CCOC(=N)C(C)[SiH3].CS  37.0 ± 0.7  6.4 ± 0.7
CCO[C@@](N)(SC)[C@@H](C)[SiH3]>>CCO.CSC(=N)C(C)[SiH3]  54.2 ± 0.7  8.3 ± 0.7
CCO[C@@](N)(SC)[C@@H](C)[SiH3]>>CCOC([NH3+])(SC)[C-](C)[SiH3]  66.9 ± 0.7  55.6 ± 0.7
CCO[C@@](N)(SC)[C@@H](C)[SiH3]>>C=C.CS[C@](N)(O)[C@@H](C)[SiH3]  67.5 ± 0.7  16.7 ± 0.7
CCC/C(C)=C(\N)N(C)CC>>C=C.C=C(C)C(N)N(C)CC  63.7 ± 0.8  29.3 ± 0.8
CCC/C(C)=C(\N)N(C)CC>>C=C.CCC/C(C)=C(\N)NC  70.2 ± 0.8  18.5 ± 0.8
CC(CO)OCl.CC/C(N)=N/F>>CC[C@@](N)(NF)OC[C@H](C)OCl  40.0 ± 0.8  1.3 ± 0.8
C=C(CC)CCF>>C=CC(=C)CC.F  61.9 ± 0.5  8.9 ± 0.5
C=C(CC)CCF>>C=C(CC)C(C)F  85.1 ± 0.5  -3.3 ± 0.5
C=C(CC)CCF>>C=C1CCCC1.F  88.1 ± 0.5  -3.1 ± 0.5
C=C(CC)CCF>>C=C=CCF.CC  106.0 ± 2.1  35.9 ± 0.5
C=C(CC)CCF>>C#CCC.CCF  115.8 ± 2.1  34.6 ± 0.5